Loss of ethane: 10 computed examples (electronic energies, gas phase; closed-shell steps only)

(barrier; kcal/mol)
CCS/C=C(\C)NC | C=C(C=S)NC.CC | 65 ± 2
CCOC(CC)(CC)CO | C/C=C(/CO)OCC.CC | 119 ± 1
CC/N=C(/O)N(C)CC | C/C=N/C(O)=N/C.CC | 71 ± 1
CC/C(=N\C(F)CC)NC | CC.CCC(F)N=C=NC | 97 ± 1
CCCSCSC | C=[S+][CH-]SC.CC | 91 ± 2
CC[C@@](N)(O)[C@H](C)Br | CC.CC(Br)C(N)=O | 79 ± 1
CCC(C)(O)/N=C/O | CC.CC(=O)/N=C/O | 83 ± 1
C=C=C=C(CCl)C(C)(S)CC | C=C=C=C(CCl)C(C)=S.CC | 77 ± 1
CCC/N=N\COCC | C=N/N=C/OCC.CC | 71 ± 1
CCC(CC)/C(C)=C(/C)N | CC.CC/C=C(\C)C(C)=N | 66 ± 1